Calculated barriers (electronic energies, gas phase; relative to separate molecules; closed-shell steps only)

reactant: CP[CH:1](C)[CH2:2][NH2:3]
product: CP[C:1](C)=[CH2:2].[NH3:3]
bonds: broken C1–H4, C2–N3; formed N3–H4
barrier: 65 ± 1 kcal/mol

reactant: C[PH:1][CH:2](C)[CH2:3]N
product: C/[P:1]=[CH:2]\C.N[CH3:3]
bonds: broken P1–H4, C2–C3; formed C3–H4
barrier: 77 ± 1 kcal/mol

reactant: COCC[CH:2](C(N)=[CH2:1])[CH2:3][NH2:4]
product: COCC/[CH:2]=C(/N)[CH3:1].[CH2:3]=[NH:4]
bonds: broken C2–C3, N4–H5; formed C1–H5
barrier: 49 ± 1 kcal/mol

reactant: COCCC(CN)C(=[CH2:1])[NH2:2]
product: COCCC(CN)C([CH3:1])=[NH:2]
bonds: broken N2–H3; formed C1–H3
barrier: 63 ± 1 kcal/mol

reactant: C=C(N)[CH:1](CCOC)[CH2:2][NH2:3]
product: C=C(N)[CH2:1]CCOC.[CH2:2]=[NH:3]
bonds: broken C1–C2, N3–H4; formed C1–H4
barrier: 101 ± 1 kcal/mol

reactant: NCC(CCO[CH3:3])[C:2](N)=[CH2:1]
product: NC[C@H]1CCO[CH2:3][CH2:1][C@H:2]1N
bonds: broken C3–H4; formed C1–C3, C2–H4
barrier: 102 ± 1 kcal/mol

reactant: NS[C@@H]1C[S:3][C@@H:2]1[CH3:1]
product: NSC(C[SH:3])[CH:2]=[CH2:1]
bonds: broken C1–H4, C2–S3; formed S3–H4
barrier: 57 ± 2 kcal/mol

reactant: C[C@H:1]1[S:2][CH2:3][C@H:4]1SN
product: C/[CH:1]=[CH:4]\SN.[S:2]=[CH2:3]
bonds: broken C1–S2, C3–C4
barrier: 62 ± 2 kcal/mol

reactant: C[C@@H:1]1[C@H](SN)[CH2:3][S:2]1
product: C[CH2:1]C(SN)[CH:3]=[S:2]
bonds: broken C1–S2, C3–H4; formed C1–H4
barrier: 68 ± 2 kcal/mol

reactant: C[C@H]1S[CH2:1][C@H:2]1[S:3]N
product: CC1S[CH:1]=[CH:2]1.N[SH:3]
bonds: broken C1–H4, C2–S3; formed S3–H4
barrier: 81 ± 1 kcal/mol

reactant: C=CCC(C=O)(CC)[NH:1][N:2]=[CH2:3]
product: C=CCC(C=O)(CC)[NH2:1].[N:2]#[CH:3]
bonds: broken N1–N2, C3–H4; formed N1–H4
barrier: 61 ± 1 kcal/mol

reactant: C=C[CH2:1][C:2](C=O)(CC)[NH:3]N=C
product: C=C[CH3:1].C=N/[N:3]=[C:2](\C=O)CC
bonds: broken C1–C2, N3–H4; formed C1–H4
barrier: 95 ± 1 kcal/mol

reactant: C/[CH:1]=C(/O)S.C[C@@H]1O[C@@H]1[O:2][Br:3]
product: C[C@@H]1O[C@@H]1[O:2][C@@H:1](C)C(O)=[SH+].[Br-:3]
bonds: broken O2–Br3; formed C1–O2
barrier: 18 ± 2 kcal/mol

reactant: C[CH:1]1C2=[C:2]1N[SiH2]C2
product: C/[CH:1]=C1/C[SiH2]N[C:2]1
bonds: broken C1–C2
barrier: 9 ± 1 kcal/mol

reactant: CC1C2=C1[CH2:2][SiH2:1]N2
product: CC1C(=[CH2:2])[C-]1[NH+]=[SiH2:1]
bonds: broken Si1–C2
barrier: 34 ± 1 kcal/mol

reactant: CC1C2=C1[CH2:3][SiH2:2][NH:1]2
product: CC1C(=[NH:1])/C1=[CH:3]\[SiH3:2]
bonds: broken N1–Si2, C3–H4; formed Si2–H4
barrier: 74 ± 1 kcal/mol

reactant: S=C1CO[NH:3][CH:2]1[OH:1]
product: S=C(CO[NH2:3])[CH:2]=[O:1]
bonds: broken O1–H4, C2–N3; formed N3–H4
barrier: 40 ± 1 kcal/mol

reactant: OC1[NH:1]OC[C:2]1=[S:3]
product: O[C@@H]1[N:1]2OC[C@:2]12[SH:3]
bonds: broken N1–H4; formed N1–C2, S3–H4
barrier: 72 ± 1 kcal/mol

reactant: C1C[C:2]2([CH3:1])CCS[B:3]2S1
product: C1C[C:2](=[CH2:1])CCS[BH:3]S1
bonds: broken C1–H4, C2–B3; formed B3–H4
barrier: 50 ± 1 kcal/mol

reactant: C[C:1]12CCS[B:2]1[S:3][CH2:4][CH2:5]2
product: C/[C:1](CCS[B:2]=[S:3])=[CH:5]\[CH3:4]
bonds: broken C1–B2, S3–C4, C5–H6; formed C4–H6
barrier: 70 ± 1 kcal/mol

reactant: C[C:1]12CCS[B:3]1S[CH2:2]C2
product: C[C@@H:1]1CCS[B:3]2S[C@H:2]2C1
bonds: broken C1–B3, C2–H4; formed C1–H4, C2–B3
barrier: 110 ± 1 kcal/mol

reactant: C[B:1]1NCC[CH2:3][CH2:2]1
product: C[BH:1]NCC[CH:3]=[CH2:2]
bonds: broken B1–C2, C3–H4; formed B1–H4
barrier: 63 ± 1 kcal/mol

reactant: C1CC[NH:3][B:2]([CH3:1])C1
product: C1CC[N:3]=[B:2]C1.[CH4:1]
bonds: broken C1–B2, N3–H4; formed C1–H4
barrier: 83 ± 1 kcal/mol

reactant: C[B:1]1[CH2:2]CCC[NH:3]1
product: C[B:1]=[N:3]CCC[CH3:2]
bonds: broken B1–C2, N3–H4; formed C2–H4
barrier: 91 ± 1 kcal/mol

reactant: CB1CC[CH2:1][CH2:2][NH:3]1
product: CB(CC[CH:1]=[CH2:2])[NH2:3]
bonds: broken C1–H4, C2–N3; formed N3–H4
barrier: 95 ± 1 kcal/mol

reactant: CB1CCC[CH2:1][NH:2]1
product: CB1CCC[CH:1]=[N:2]1.[H:3][H:4]
bonds: broken C1–H3, N2–H4; formed H3–H4
barrier: 102 ± 2 kcal/mol

reactant: CB1CC[CH2:1][CH2:2][NH:3]1
product: CB(CC[CH3:1])[N:3]=[CH2:2]
bonds: broken C1–C2, N3–H4; formed C1–H4
barrier: 116 ± 1 kcal/mol

reactant: C=[C:3]([C@@H:2](C=[CH2:1])[C@@H](C)CC)[OH:4]
product: C=[C:3]=[O:4].CCC(C)/[CH:2]=C/[CH3:1]
bonds: broken C2–C3, O4–H5; formed C1–H5
barrier: 44 ± 1 kcal/mol

reactant: C=C(O)[C@@H:2](C=[CH2:1])[C@@H:3](C)[CH2:4]C
product: C/[CH:3]=[CH:4]\C.C=C(O)/[CH:2]=C/[CH3:1]
bonds: broken C2–C3, C4–H5; formed C1–H5
barrier: 59 ± 1 kcal/mol

reactant: CC[C@H](C)[C@H:2](C=[CH2:1])[C:3](O)=[CH2:4]
product: CCC(C)/[CH:2]=C\[CH3:1].O[C:3]#[CH:4]
bonds: broken C2–C3, C4–H5; formed C1–H5
barrier: 84 ± 1 kcal/mol

reactant: C=C[C@@H:1]([C@@H](C)CC)[C:2](=C)[OH:3]
product: C=C[C:1](C(C)CC)=[C:2]=C.[OH2:3]
bonds: broken C1–H4, C2–O3; formed O3–H4
barrier: 87 ± 1 kcal/mol

reactant: CC1=[C:1](C)N(S)P[NH:2][CH2:3][O:4]1
product: CC([CH:1](C)N(S)P[N:2]=[CH2:3])=[O:4]
bonds: broken N2–H5, C3–O4; formed C1–H5
barrier: 45 ± 1 kcal/mol

reactant: CC1=C(C)[O:3][CH2:2][NH:1]PN1S
product: C/C(=C(\C)[OH:3])N(S)P[N:1]=[CH2:2]
bonds: broken N1–H4, C2–O3; formed O3–H4
barrier: 48 ± 1 kcal/mol

reactant: CC1=[C:1](C)N([SH:2])PN[CH2:3][O:4]1
product: CC([CH:1](C)N(P[NH+]=[CH2:3])[S-:2])=[O:4]
bonds: broken S2–H5, C3–O4; formed C1–H5
barrier: 54 ± 2 kcal/mol

reactant: CC1=C(C)[N:1](S)[PH:2][NH:3]CO1
product: C/C(OC[N:3]=[PH:2])=C(\C)[NH:1]S
bonds: broken N1–P2, N3–H4; formed N1–H4
barrier: 57 ± 1 kcal/mol

reactant: CC1=[C:2]([CH3:1])[O:3]CNPN1S
product: CC(N(S)PNC[OH:3])=[C:2]=[CH2:1]
bonds: broken C1–H4, C2–O3; formed O3–H4
barrier: 84 ± 1 kcal/mol

reactant: C/[N:2]=C(/S)C#[CH:1].N#CS[C:3]1=[CH:4]C1
product: C[N:2]1C(S)=C=[CH:1][C@@:3]2(SC#N)C[C@@H:4]12
bonds: formed C1–C3, N2–C4
barrier: 24 ± 1 kcal/mol